Calculated reactions (gas phase, no zero-point energy; machine-learned potential)

CCOC(F)(Cl)C(N)=S

| product | barrier (kcal/mol) |
|---|---|
| CCOC1(Cl)SC1=N.F | 37.8 ± 0.6 |
| CCOC(F)(Cl)C(=N)S | 41.4 ± 0.6 |
| CC=O.N/C(S)=C(\F)Cl | 64.5 ± 0.6 |
| N[C@]1(S)CCO[C@@]1(F)Cl | 76.0 ± 0.6 |
| CCOS/C(N)=C(/F)Cl | 85.0 ± 2.1 |

C=C=C(C)O/C=C/C

| product | barrier (kcal/mol) |
|---|---|
| CC#CCC(C)C=O | 31.1 ± 0.3 |
| CC#CC.CC=C=O | 52.0 ± 0.3 |
| C#CC.C=CC(C)=O | 57.8 ± 0.3 |